Easiest reactions found, calculated (electronic energies, gas phase; products apart; closed-shell steps only; machine-learned potential)

Start: C#CC(ON[SiH3])SC
1. C=C=CON[SiH3].C=S; ΔE = 115 ± 2 kJ/mol, barrier 182 ± 2 kJ/mol
2. C=C=CSC.O=N[SiH3]; ΔE = 127 ± 9 kJ/mol, barrier 191 ± 2 kJ/mol
3. C#CC(O[SiH2]N)SC; ΔE = -333 ± 2 kJ/mol, barrier 198 ± 2 kJ/mol
4. C#C[C-](O[NH2+][SiH3])SC; ΔE = 230 ± 2 kJ/mol, barrier 232 ± 2 kJ/mol